Calculated reactions, lowest barriers found (gas phase, no zero-point energy; reactants and products apart)

Reactions of CCCB(CC)CC(C)O

| product | barrier (kcal/mol) | reaction energy (kcal/mol) |
|---|---|---|
| C=CC.CCCB(O)CC | 18.3 ± 0.7 | -18.5 ± 0.7 |
| C/C=C/B(CC)CCC.O | 56.3 ± 0.7 | 9.7 ± 0.7 |
| CC=O.CCCB(C)CC | 77.0 ± 2.1 | 11.2 ± 0.7 |

Reactions of C[C@@H]1C(=S)[C@@H]1Cl.S=NC1C[SiH2]1

| product | barrier (kcal/mol) | reaction energy (kcal/mol) |
|---|---|---|
| C[C@H]1C(Cl)=C1SSN[C@H]1C[SiH2]1 | 20.2 ± 2.1 | -24.2 ± 2.1 |